Calculated start, saddle point and product (gas phase, no zero-point energy; from a machine-learned potential, ±0.8 kcal/mol)

BN1SCS[C@](C)(O)[C@@]1(C)Cl → BN(SCS)C(C)(Cl)C(C)=O

Start (Å)
B -2.09 -1.45 1.30
N -0.87 -0.93 0.84
S 0.56 -1.70 1.38
C 1.29 -2.22 -0.20
S 0.70 -1.25 -1.60
C 0.56 0.38 -0.80
C 0.43 1.40 -1.92
O 1.70 0.69 -0.03
C -0.66 0.38 0.20
C -0.53 1.47 1.25
Cl -2.14 0.72 -0.77
H -3.09 -0.82 1.17
H -2.07 -2.50 1.84
H 1.04 -3.26 -0.42
H 2.36 -2.12 -0.08
H 0.16 2.37 -1.52
H 1.39 1.47 -2.42
H -0.32 1.11 -2.66
H 2.44 0.75 -0.64
H -1.45 1.52 1.81
H -0.33 2.44 0.79
H 0.30 1.22 1.91

Saddle point (Å), 46.0 kcal/mol above the start
B -1.77 -1.62 0.39
N -0.76 -0.72 0.79
S 0.66 -1.36 1.51
C 1.43 -2.20 0.10
S 1.55 -1.26 -1.43
C 0.33 0.91 -0.65
C -0.08 1.22 -2.05
O 1.53 1.15 -0.25
C -0.69 0.73 0.48
C -0.30 1.54 1.71
Cl -2.28 1.33 -0.04
H -2.70 -1.24 -0.23
H -1.63 -2.75 0.72
H 0.86 -3.11 -0.10
H 2.42 -2.47 0.47
H -0.41 2.27 -2.06
H 0.77 1.11 -2.71
H -0.92 0.61 -2.38
H 2.05 0.34 -0.81
H -1.05 1.38 2.47
H -0.27 2.60 1.45
H 0.68 1.23 2.07

Product (Å), 2.7 kcal/mol from the start
B -1.69 -1.39 0.03
N -0.72 -0.57 0.62
S 0.60 -1.32 1.44
C 1.35 -2.34 0.15
S 1.90 -1.52 -1.36
C 0.23 1.34 -0.62
C -0.33 1.20 -2.01
O 1.33 1.77 -0.40
C -0.65 0.91 0.58
C -0.16 1.51 1.88
Cl -2.30 1.56 0.30
H -2.56 -0.92 -0.63
H -1.59 -2.56 0.19
H 0.66 -3.11 -0.16
H 2.19 -2.81 0.67
H -0.92 2.09 -2.24
H 0.50 1.13 -2.71
H -0.98 0.34 -2.10
H 2.65 -0.58 -0.76
H -0.78 1.15 2.70
H -0.24 2.59 1.82
H 0.88 1.24 2.05

Bond lengths, start to saddle to product (Å; atoms in order): S5-C6 1.83, 2.61, 3.39; O8-H19 0.96, 1.12, 2.73; S5-H19 2.82, 1.79, 1.34